Lowest calculated barriers found (gas phase, no zero-point energy; reactants and products apart; closed-shell steps only; machine-learned potential)

Reactant: C=C=C1/C(=C\C)COC1Cl
Product: C=CC1=C(C=C)C(Cl)OC1
Barrier: 27.8 ± 0.7 kcal/mol
Reaction energy: -18.0 ± 0.7 kcal/mol

Reactant: C=C=C1/C(=C\C)COC1Cl
Product: C#CC1=C(CC)COC1Cl
Barrier: 50.3 ± 0.7 kcal/mol
Reaction energy: -2.5 ± 0.7 kcal/mol


Reactant: CC/C(C)=C(\F)CC
Product: CC=C=C(C)CC.F
Barrier: 70.0 ± 0.6 kcal/mol
Reaction energy: 24.7 ± 0.6 kcal/mol


Reactant: C=COC.O/C=C/[SiH3]
Product: CO[C@H](C)[C@@H]([SiH3])C=O
Barrier: 27.3 ± 0.6 kcal/mol
Reaction energy: -27.1 ± 0.6 kcal/mol

Reactant: C=COC.O/C=C/[SiH3]
Product: COCCC([SiH3])C=O
Barrier: 36.1 ± 0.6 kcal/mol
Reaction energy: -26.2 ± 0.6 kcal/mol

Reactant: C=COC.O/C=C/[SiH3]
Product: CO[C@H](C)[C@H](O)C=[SiH2]
Barrier: 46.8 ± 0.6 kcal/mol
Reaction energy: 1.4 ± 0.6 kcal/mol

Reactant: C=COC.O/C=C/[SiH3]
Product: COCC[SiH2]/C=C/O
Barrier: 53.2 ± 0.6 kcal/mol
Reaction energy: -27.3 ± 0.6 kcal/mol

Reactant: C=COC.O/C=C/[SiH3]
Product: COCCO/C=C/[SiH3]
Barrier: 63.9 ± 0.6 kcal/mol
Reaction energy: -9.5 ± 0.6 kcal/mol

Reactant: C=COC.O/C=C/[SiH3]
Product: CO[C@H]1C[SiH2]C[C@@H]1O
Barrier: 68.0 ± 0.6 kcal/mol
Reaction energy: -42.4 ± 0.6 kcal/mol


Reactant: C=CN(C)N(C)C#CC
Product: CN=C=C(C)C/C=N/C
Barrier: 21.1 ± 0.7 kcal/mol
Reaction energy: -40.8 ± 0.7 kcal/mol

Reactant: C=CN(C)N(C)C#CC
Product: CN=C=C(C)C/C=N\C
Barrier: 24.1 ± 0.7 kcal/mol
Reaction energy: -37.6 ± 0.6 kcal/mol

Reactant: C=CN(C)N(C)C#CC
Product: C=CN=C.CC=C=NC
Barrier: 39.9 ± 2.1 kcal/mol
Reaction energy: -14.8 ± 0.6 kcal/mol

Reactant: C=CN(C)N(C)C#CC
Product: C=C=NC.CC=C=NC
Barrier: 43.1 ± 0.6 kcal/mol
Reaction energy: -9.9 ± 0.6 kcal/mol


Reactant: C=COC.O/C=C/B(O)O
Product: CO[C@H](C)[C@H](C=O)B(O)O
Barrier: 25.4 ± 0.7 kcal/mol
Reaction energy: -22.6 ± 0.7 kcal/mol

Reactant: C=COC.O/C=C/B(O)O
Product: CO[C@H](C)[C@@H](C=O)B(O)O
Barrier: 27.3 ± 0.7 kcal/mol
Reaction energy: -29.6 ± 0.7 kcal/mol

Reactant: C=COC.O/C=C/B(O)O
Product: COC(C)O/C=C/B(O)O
Barrier: 38.5 ± 0.7 kcal/mol
Reaction energy: -19.4 ± 0.7 kcal/mol

Reactant: C=COC.O/C=C/B(O)O
Product: COCCO/C=C/B(O)O
Barrier: 62.9 ± 0.7 kcal/mol
Reaction energy: -10.1 ± 0.7 kcal/mol

Reactant: C=COC.O/C=C/B(O)O
Product: C=COCC(O)CB(O)O
Barrier: 87.8 ± 0.7 kcal/mol
Reaction energy: -22.1 ± 0.7 kcal/mol


Reactant: C=CC=C.O/C=C/c1ccc(F)cc1
Product: C=C[C@H](C)[C@@H](C=O)c1ccc(F)cc1
Barrier: 26.9 ± 1.0 kcal/mol
Reaction energy: -27.3 ± 1.0 kcal/mol